Calculated reaction path (gas phase, electronic energies; machine-learned potential, ±0.5 kcal/mol)

O1C2=C1[SiH2]2 → [SiH2]=C1[C]O1 (ring opening)

Start (Å)
O -0.42 0.17 1.99
C 0.13 0.82 0.83
C 0.37 -0.53 1.02
Si -0.06 -0.13 -0.71
H 1.17 -0.01 -1.50
H -1.26 -0.45 -1.51

Saddle point (Å), 4.9 kcal/mol above the start
O -0.36 0.16 2.06
C -0.01 0.64 0.79
C 0.58 -0.55 1.21
Si -0.15 -0.13 -0.78
H 1.16 -0.18 -1.43
H -1.28 -0.07 -1.73

Product (Å), -16.0 kcal/mol from the start
O -0.32 0.05 1.97
C 0.23 -0.13 0.65
C 0.91 -0.44 1.87
Si -0.20 0.06 -0.98
H 0.80 -0.29 -1.99
H -1.49 0.60 -1.40

Changing bonds at start, saddle and product (Å; atoms numbered as listed): C3–Si4 1.83, 2.16, 3.10


S=C1OC(S)=C=C2NN12 → O=C(S)C#CNN=C=S

Start (Å)
S 2.03 -1.96 -1.15
C 0.83 -1.06 -0.57
O 0.28 -0.04 -1.32
C -0.60 0.85 -0.72
S -1.56 1.60 -1.94
C -0.55 1.09 0.62
C -0.07 0.00 1.21
N 0.93 -0.64 1.92
N 0.18 -1.26 0.68
H -2.12 2.45 -1.07
H 0.55 -1.20 2.68

Saddle point (Å), 13.3 kcal/mol above the start
S -2.70 1.34 -1.10
C -1.31 1.03 -0.48
O -0.68 -0.62 -1.22
C 0.32 -1.12 -0.62
S 1.41 -2.05 -1.61
C 0.53 -0.93 0.77
C 0.25 0.29 1.08
N -0.41 1.30 1.77
N -0.28 1.43 0.23
H 2.18 -2.42 -0.57
H 0.24 2.01 2.08

Product (Å), -56.8 kcal/mol from the start
S -3.08 2.10 -0.59
C -1.82 2.14 0.31
O -0.50 -2.01 -1.97
C 0.33 -1.79 -1.12
S 1.72 -2.88 -0.91
C 0.27 -0.67 -0.23
C 0.25 0.28 0.53
N 0.08 1.31 1.36
N -0.85 2.29 1.05
H 2.27 -2.22 0.11
H 0.90 1.72 1.78

Bond lengths, start to saddle to product (Å; atoms in order): C2–O3 1.38, 1.91, 4.92; C7–N9 1.39, 1.52, 2.35